Calculated barriers (electronic energies, gas phase; relative to separate molecules; from a machine-learned potential, ±0.5 kcal/mol)

reaction, barrier (kcal/mol)
O.O=C(O)CC1=CC(=O)OC1=O >> O=C(O)/C=C(/CC(=O)O)C(=O)O  37.9
O.O=C(O)CC1=CC(=O)OC1=O >> O=C(O)CC1=CC(=O)OC1(O)O  40.6
O.O=C(O)CC1=CC(=O)OC1=O >> O=C(O)CC1=CC(O)(O)OC1=O  43.1
O.O=C(O)CC1=CC(=O)OC1=O >> O=C(O)CC1(O)CC(=O)OC1=O  53.2
O.O=C(O)CC1=CC(=O)OC1=O >> O=C(O)C[C@@H]1C(=O)OC(=O)[C@H]1O  57.4